Calculated reactions, lowest barriers found (electronic energies, gas phase; relative to the pair in contact; products in contact; closed-shell steps only)

O=CCO.[Br-]
→ [O-]C(O)CBr: barrier 77.1 ± 0.4 kcal/mol, energy change 36.4 ± 0.4 kcal/mol
→ C=C=O.O.[Br-]: barrier 90.0 ± 0.3 kcal/mol, energy change 14.8 ± 0.3 kcal/mol

* * *

CC(C)c1ccco1.[NH4+]
→ CC(C)C1=[O+]CC=C1.N: barrier 15.0 ± 0.6 kcal/mol, energy change 8.2 ± 0.6 kcal/mol
→ CC(C)C1C=CC=[O+]1.N: barrier 19.8 ± 0.6 kcal/mol, energy change 15.3 ± 0.6 kcal/mol

* * *

COCC=O.[Br-]
→ COC([O-])CBr: barrier 38.6 ± 0.4 kcal/mol, energy change 28.6 ± 0.5 kcal/mol
→ CBr.O=CC[O-]: barrier 44.3 ± 0.4 kcal/mol, energy change 40.7 ± 0.5 kcal/mol
→ C=COCO.[Br-]: barrier 68.0 ± 0.4 kcal/mol, energy change -6.2 ± 0.4 kcal/mol
→ C=C=O.CO.[Br-]: barrier 80.7 ± 0.4 kcal/mol, energy change 1.6 ± 0.5 kcal/mol

* * *

[OH-].c1ccc(-c2ccco2)cc1
→ O.[c-]1ccoc1-c1ccccc1: barrier 5.5 ± 0.5 kcal/mol, energy change 2.9 ± 0.5 kcal/mol
→ O.[c-]1ccccc1-c1ccco1: barrier 8.8 ± 0.5 kcal/mol, energy change 7.9 ± 0.5 kcal/mol
→ O.[c-]1coc(-c2ccccc2)c1: barrier 9.3 ± 0.5 kcal/mol, energy change 5.5 ± 0.5 kcal/mol

* * *

NCC=O.[N-]=[N+]=[N-]
→ NCC1N=N[N-]O1: barrier 23.7 ± 0.5 kcal/mol, energy change 21.4 ± 0.5 kcal/mol
→ N#N.NCC1[N-]O1: barrier 50.9 ± 0.5 kcal/mol, energy change 26.2 ± 0.5 kcal/mol
→ [N-]=[N+]=NCC(N)[O-]: barrier 52.2 ± 0.5 kcal/mol, energy change 19.1 ± 0.5 kcal/mol

* * *

NCC=O.[C-]#N
→ N#CC([O-])CN: barrier 5.3 ± 0.4 kcal/mol, energy change -0.2 ± 0.4 kcal/mol
→ C#N.N/C=C\[O-]: barrier 14.5 ± 0.4 kcal/mol, energy change 3.1 ± 0.4 kcal/mol
→ N#CCC(N)[O-]: barrier 48.9 ± 0.4 kcal/mol, energy change -3.5 ± 0.4 kcal/mol
→ N#CO[CH-]CN: barrier 64.5 ± 0.4 kcal/mol, energy change 43.2 ± 0.4 kcal/mol
→ C#C[O-].C#N.N: barrier 74.1 ± 0.4 kcal/mol, energy change 15.3 ± 0.4 kcal/mol

* * *

CCc1ccco1.[Br-]
→ CC/C([O-])=C/C=C/Br: barrier 49.5 ± 0.6 kcal/mol, energy change 31.0 ± 0.6 kcal/mol
→ CC/C(Br)=C\C=C/[O-]: barrier 56.2 ± 0.6 kcal/mol, energy change 32.9 ± 0.6 kcal/mol

* * *

[O-]O.c1ccoc1
→ OO.[c-]1ccco1: barrier 2.6 ± 0.3 kcal/mol, energy change 0.5 ± 0.3 kcal/mol
→ [O-]OC1CC=CO1: barrier 46.5 ± 0.3 kcal/mol, energy change -4.2 ± 0.3 kcal/mol